Easiest reactions found, calculated (electronic energies, gas phase; products apart, ions in contact; closed-shell steps only; from a machine-learned potential)

# CC(C)C(C)(N)C#N
- CC(=N)C(C)C.[C-]#[NH+]: barrier 47.7 ± 0.6 kcal/mol, ΔE = 37.4 ± 0.6 kcal/mol
- C=CC.CC(N)=C=N: barrier 71.2 ± 0.6 kcal/mol, ΔE = 54.8 ± 0.6 kcal/mol  (loss of propene)
- C=C(C#N)C(C)C.N: barrier 74.1 ± 0.6 kcal/mol, ΔE = 14.8 ± 0.6 kcal/mol  (loss of ammonia)
- CC(C)=C(C)C#N.N: barrier 80.9 ± 0.6 kcal/mol, ΔE = 10.7 ± 0.6 kcal/mol  (loss of ammonia)
- C[C@H]1CN[C][C@]1(C)N: barrier 94.1 ± 0.6 kcal/mol, ΔE = 37.8 ± 0.6 kcal/mol
- C[C@H]1CC(=N)[C@]1(C)N: barrier 103.1 ± 0.7 kcal/mol, ΔE = 18.5 ± 0.6 kcal/mol
- CC(=N)C#N.CCC: barrier 106.2 ± 0.6 kcal/mol, ΔE = 20.8 ± 0.6 kcal/mol

* * *

# CC(N)(C#N)c1ccc(C#N)cc1
- C[C@]1(C#N)N[C@]12C=CC(C#N)=CC2: barrier 87.9 ± 0.9 kcal/mol, ΔE = 42.5 ± 0.9 kcal/mol

* * *

# N#CC(N)(C[SiH3])[N+](=O)[O-]
- N#CC(=N)C[SiH3].O=NO: barrier 26.6 ± 0.6 kcal/mol, ΔE = 10.1 ± 0.6 kcal/mol
- C=C(N)C#N.O=NO[SiH3]: barrier 30.1 ± 0.7 kcal/mol, ΔE = -6.2 ± 0.6 kcal/mol
- N#C/C(N)=C/[SiH3].O=NO: barrier 34.5 ± 0.6 kcal/mol, ΔE = 9.3 ± 0.6 kcal/mol
- N#CC(N)(C[SiH3])ON=O: barrier 43.0 ± 0.6 kcal/mol, ΔE = -0.7 ± 0.6 kcal/mol  ([1,2] shift of a group)

* * *

# CC(C)(C)C(N)(C#N)C[SiH3]
- C=C(C#N)C(C)(C)C.N[SiH3]: barrier 46.0 ± 0.7 kcal/mol, ΔE = 0.3 ± 0.7 kcal/mol
- CC(C)(C)/C(C#N)=C/[SiH3].N: barrier 62.9 ± 0.7 kcal/mol, ΔE = 10.8 ± 0.7 kcal/mol  (loss of ammonia)
- CC(C)(C)C1(N)C=N[SiH2]C1: barrier 74.0 ± 0.7 kcal/mol, ΔE = -13.8 ± 0.7 kcal/mol
- C[SiH2][NH2+][C-](C#N)C(C)(C)C: barrier 78.3 ± 0.7 kcal/mol, ΔE = 25.5 ± 0.7 kcal/mol
- CC1(C)C[SiH2]CC1(N)C#N.[H][H]: barrier 80.2 ± 0.7 kcal/mol, ΔE = 9.7 ± 0.7 kcal/mol  (loss of hydrogen)
- CC(C)C.N#CC(=N)C[SiH3]: barrier 99.5 ± 0.7 kcal/mol, ΔE = 17.7 ± 0.7 kcal/mol

* * *

# N#CC(N)CC(F)(F)F
- N=CCC(F)(F)F.[C-]#[NH+]: barrier 58.8 ± 0.6 kcal/mol, ΔE = 37.1 ± 0.6 kcal/mol
- N.N#C/C=C/C(F)(F)F: barrier 62.8 ± 0.6 kcal/mol, ΔE = 17.0 ± 0.6 kcal/mol  (loss of ammonia)
- N.N#C/C=C\C(F)(F)F: barrier 64.1 ± 0.6 kcal/mol, ΔE = 19.4 ± 0.6 kcal/mol  (loss of ammonia)
- F.N#CC(N)C=C(F)F: barrier 74.5 ± 0.6 kcal/mol, ΔE = 32.1 ± 0.6 kcal/mol  (loss of hydrogen fluoride)
- N=CC(=N)CC(F)(F)F: barrier 74.6 ± 0.6 kcal/mol, ΔE = 9.0 ± 0.6 kcal/mol
- N=C1[C@H](N)[C@H]1C(F)(F)F: barrier 108.3 ± 0.6 kcal/mol, ΔE = 39.0 ± 0.6 kcal/mol
- CC(F)(F)F.N#CC=N: barrier 110.6 ± 0.6 kcal/mol, ΔE = 18.7 ± 0.6 kcal/mol

* * *

# CC(=O)C(N)(C#N)COC(F)(F)F
- CC(=O)C1(C#N)C[NH2+]1.[O-]C(F)(F)F: barrier 49.0 ± 0.9 kcal/mol, ΔE = 47.3 ± 0.9 kcal/mol
- C=C=O.N=C=C(N)COC(F)(F)F: barrier 72.7 ± 0.9 kcal/mol, ΔE = 52.0 ± 0.9 kcal/mol  (loss of ketene)
- CC(=O)/C(C#N)=C\OC(F)(F)F.N: barrier 75.0 ± 0.9 kcal/mol, ΔE = 14.9 ± 0.9 kcal/mol  (loss of ammonia)
- C[C@]1(O)[C@H](OC(F)(F)F)[C@@]1(N)C#N: barrier 81.4 ± 0.9 kcal/mol, ΔE = 19.9 ± 0.9 kcal/mol
- CC=O.N#CC(=N)COC(F)(F)F: barrier 106.8 ± 0.9 kcal/mol, ΔE = 25.6 ± 0.9 kcal/mol  (loss of acetaldehyde)

* * *

# CC(=O)NC(C)(N)C#N
- CC(=N)C#N.CC(=N)O: barrier 36.2 ± 0.6 kcal/mol, ΔE = 25.1 ± 0.6 kcal/mol
- C/C(O)=N\C(C)(N)C#N: barrier 45.7 ± 0.6 kcal/mol, ΔE = 12.5 ± 0.6 kcal/mol  ([1,3] hydrogen shift)
- C/C([O-])=N/C(C)([NH3+])C#N: barrier 45.8 ± 0.6 kcal/mol, ΔE = 38.2 ± 0.6 kcal/mol  ([1,3] hydrogen shift)
- C=C(O)NC(C)(N)C#N: barrier 71.3 ± 0.6 kcal/mol, ΔE = 24.0 ± 0.6 kcal/mol  ([1,3] hydrogen shift)
- C.CC(=O)/N=C(/N)C#N: barrier 97.3 ± 0.6 kcal/mol, ΔE = 18.1 ± 0.6 kcal/mol  (loss of methane)

* * *

# CC(N)(C#N)c1ccc(N)cc1
- CC(N)(C#N)C1=CCC(=N)C=C1: barrier 85.2 ± 0.8 kcal/mol, ΔE = 27.2 ± 0.8 kcal/mol  ([1,3] hydrogen shift)
- C[C@]1(C#N)N[C@]12C=CC(N)=CC2: barrier 87.1 ± 2.2 kcal/mol, ΔE = 41.5 ± 0.8 kcal/mol
- C.N#CC(=N)c1ccc(N)cc1: barrier 106.1 ± 0.8 kcal/mol, ΔE = 13.2 ± 0.8 kcal/mol  (loss of methane)